Isomers, calculated energies in kcal/mol (electronic energies, gas phase; best shapes found; machine-learned potential)

CC(=N)/C(=C\N)CN  0
C/C(N)=C(/C=N)CN  1 ± 1
CC(=N)/C(=C/N)CN  1 ± 1
CC(=N)C(C=N)CN  8 ± 1

C=NCC(=O)F  0
FC1C=NCO1  3 ± 1
C=NC(F)C=O  16 ± 1
C=N[C@H]1O[C@H]1F  31 ± 1
FC1[CH-][NH+]=CO1  38 ± 1
FC1=C[N-]C[OH+]1  78 ± 1

COC1(C)CC=CN(O)C1  0
C=CCN(O)/C=C(/C)OC  25 ± 1
COC1(C)C=C[CH-][NH+](O)C1  41 ± 1

C1C[C@H]2OPO[C@H]2N1  0
O=C1NCCC1OP  11 ± 1
O=C=NCCCOP  21 ± 1
C1C[C@H]2OPO[C@@H]2N1  22 ± 1
OC1=NCCC1OP  23 ± 1
C=CC(OP)C(N)=O  24 ± 1
O[C@]12NCC[C@H]1OP2  31 ± 1
C=NC(=O)C(C)OP  36 ± 1
OC1=C(OP)CCN1  38 ± 1
O=CNCC/C=[O+]/[PH-]  61 ± 2